Calculated relative energies of isomers, kcal/mol (gas phase, no zero-point energy; best shapes found; machine-learned potential, ±0.7 kcal/mol)

isomer,energy
COC(N)C(=O)/C=C/SC,0.0
COC(N)C(O)=C=CSC,24.6
CO[C@H]1N[C@@]1(O)/C=C/SC,24.9